Computed reactions, easiest found (electronic energies, gas phase; reactants and products apart; closed-shell steps only; from a machine-learned potential)

reactant: C=C(CC)P(C)N
product: C=CCC.CP=N
reaction energy: 32.3 ± 0.5 kcal/mol
barrier: 80.1 ± 0.5 kcal/mol

reactant: C=C(CC)P(C)N
product: CCC1(C)CP1N
reaction energy: 3.1 ± 0.5 kcal/mol
barrier: 93.1 ± 2.2 kcal/mol

reactant: C=NCOCS
product: C1NCSCO1
reaction energy: -18.3 ± 0.4 kcal/mol
barrier: 32.3 ± 0.5 kcal/mol

reactant: C=NCOCS
product: C=NCO.C=S
reaction energy: 19.2 ± 0.4 kcal/mol
barrier: 42.0 ± 0.4 kcal/mol

reactant: C=NCOCS
product: C=NCS.C=O
reaction energy: 14.3 ± 0.4 kcal/mol
barrier: 55.0 ± 0.4 kcal/mol

reactant: C=NCOCS
product: CN1COCS1
reaction energy: -4.4 ± 0.4 kcal/mol
barrier: 58.6 ± 2.0 kcal/mol

reactant: C=NCOCS
product: C/N=C/OCS
reaction energy: -13.1 ± 0.4 kcal/mol
barrier: 75.0 ± 0.5 kcal/mol

reactant: CC[C@@H]1ON[C@@H]1S
product: CC[C@@H]1O[NH2+][C@@H]1[S-]
reaction energy: 17.4 ± 0.5 kcal/mol
barrier: 30.0 ± 0.5 kcal/mol

reactant: CC[C@@H]1ON[C@@H]1S
product: CCC(C=[SH+])O[NH-]
reaction energy: 41.4 ± 2.1 kcal/mol
barrier: 46.6 ± 2.1 kcal/mol

reactant: CC[C@@H]1ON[C@@H]1S
product: CCC1C=NO1.S
reaction energy: 10.2 ± 0.5 kcal/mol
barrier: 48.7 ± 0.5 kcal/mol

reactant: CC[C@@H]1ON[C@@H]1S
product: CCC=O.NC=S
reaction energy: -45.4 ± 0.5 kcal/mol
barrier: 49.0 ± 0.5 kcal/mol

reactant: CC[C@@H]1ON[C@@H]1S
product: CCC(O)C(=N)S
reaction energy: -53.9 ± 0.5 kcal/mol
barrier: 86.8 ± 0.5 kcal/mol

reactant: NCC1NC=CC1=O
product: O=C1C[C@@H]2NC[C@H]1N2
reaction energy: 5.2 ± 0.6 kcal/mol
barrier: 61.1 ± 0.6 kcal/mol

reactant: NCC1NC=CC1=O
product: N=C/C=C1/OC1CN
reaction energy: 46.7 ± 0.6 kcal/mol
barrier: 61.9 ± 0.6 kcal/mol

reactant: NCC1NC=CC1=O
product: CN.O=C1C=CN=C1
reaction energy: 36.9 ± 0.6 kcal/mol
barrier: 92.8 ± 0.6 kcal/mol

reactant: NCC1NC=CC1=O
product: NC[C@@H]1N2C=C[C@@]12O
reaction energy: 64.5 ± 0.6 kcal/mol
barrier: 107.0 ± 0.6 kcal/mol

reactant: CO[C@@]1(F)P[C@@H](C)CC1=O
product: COC1=[PH](F)C(C)CC1=O
reaction energy: -7.6 ± 0.7 kcal/mol
barrier: 43.2 ± 0.7 kcal/mol

reactant: CO[C@@]1(F)P[C@@H](C)CC1=O
product: COC1=PC(C)CC1=O.F
reaction energy: 1.4 ± 0.7 kcal/mol
barrier: 45.1 ± 0.7 kcal/mol

reactant: CO[C@@]1(F)P[C@@H](C)CC1=O
product: C=CPC(F)(OC)C(=C)O
reaction energy: 27.3 ± 0.7 kcal/mol
barrier: 63.9 ± 0.7 kcal/mol

reactant: CO[C@@]1(F)P[C@@H](C)CC1=O
product: CO[C@@]1(F)P2[C@@H](C)C[C@@]21O
reaction energy: 18.7 ± 0.7 kcal/mol
barrier: 67.1 ± 0.7 kcal/mol

reactant: CO[C@@]1(F)P[C@@H](C)CC1=O
product: CO[C@@]1(F)P[C@@H](C)C=C1O
reaction energy: 3.8 ± 0.7 kcal/mol
barrier: 71.0 ± 0.7 kcal/mol

reactant: C=C(N)C(F)(/C=N/S)NC
product: C=C(N)C(/C=N/S)=N\C.F
reaction energy: 11.4 ± 0.7 kcal/mol
barrier: 36.7 ± 0.7 kcal/mol

reactant: C=C(N)C(F)(/C=N/S)NC
product: CN[C@@]1(F)C(=N)C[C@H]1NS
reaction energy: 8.6 ± 0.7 kcal/mol
barrier: 47.7 ± 0.8 kcal/mol

reactant: C=C(N)C(F)(/C=N/S)NC
product: C/N=C(\C=N\S)C(C)(N)F
reaction energy: -3.5 ± 0.7 kcal/mol
barrier: 51.5 ± 0.7 kcal/mol

reactant: C=C(N)C(F)(/C=N/S)NC
product: C=C(N)C(F)(/C=[NH+]/[S-])NC
reaction energy: 6.3 ± 0.7 kcal/mol
barrier: 56.2 ± 0.7 kcal/mol

reactant: C=C(N)C(F)(/C=N/S)NC
product: CNC(F)(/C=N/S)C(C)=N
reaction energy: -0.7 ± 0.7 kcal/mol
barrier: 71.0 ± 0.7 kcal/mol

reactant: C=C(N)C(F)(/C=N/S)NC
product: CNC1(F)CN(S)CC1=N
reaction energy: -3.3 ± 0.7 kcal/mol
barrier: 71.0 ± 2.1 kcal/mol

reactant: C=C(O)C(C)(C)NC(=N)F
product: C=C1OC(N)(F)NC1(C)C
reaction energy: -7.0 ± 0.7 kcal/mol
barrier: 33.6 ± 0.7 kcal/mol

reactant: C=C(O)C(C)(C)NC(=N)F
product: C=C1OC(=N)NC1(C)C.F
reaction energy: 2.0 ± 0.7 kcal/mol
barrier: 42.3 ± 0.7 kcal/mol

reactant: C=C(O)C(C)(C)NC(=N)F
product: CC(C)=C(O)CNC(=N)F
reaction energy: 3.4 ± 0.7 kcal/mol
barrier: 48.7 ± 0.8 kcal/mol

reactant: C=C(O)C(C)(C)NC(=N)F
product: C=C(O)C(C)(C)N=C=N.F
reaction energy: 19.3 ± 0.7 kcal/mol
barrier: 48.9 ± 0.7 kcal/mol

reactant: C=C(O)C(C)(C)NC(=N)F
product: C=C(O)C(C)(C)/N=C(/N)F
reaction energy: 3.3 ± 0.7 kcal/mol
barrier: 56.1 ± 0.7 kcal/mol

reactant: C=C(O)C(C)(C)NC(=N)F
product: C=C(O)C(C)(C)NC#N.F
reaction energy: 15.3 ± 0.7 kcal/mol
barrier: 61.8 ± 0.7 kcal/mol

reactant: CCC1=CC(CC=O)C1
product: C=C(/C=C/CC=O)CC
reaction energy: -8.9 ± 0.4 kcal/mol
barrier: 36.1 ± 0.4 kcal/mol

reactant: CCC1=CC(CC=O)C1
product: C=C(/C=C\CC=O)CC
reaction energy: -5.3 ± 0.4 kcal/mol
barrier: 40.3 ± 0.4 kcal/mol

reactant: CCC1=CC(CC=O)C1
product: C=C=O.CCC1C=CC1
reaction energy: 25.4 ± 0.4 kcal/mol
barrier: 72.3 ± 0.4 kcal/mol

reactant: CCC1=CC(CC=O)C1
product: C=C1C=C(CC)C1.C=O
reaction energy: 29.0 ± 0.4 kcal/mol
barrier: 73.4 ± 0.4 kcal/mol

reactant: O=C1N[C@@H]2C[C@]12O
product: [O-]C1=C(O)CC=[NH+]1
reaction energy: -1.1 ± 0.5 kcal/mol
barrier: 22.9 ± 2.1 kcal/mol

reactant: O=C1N[C@@H]2C[C@]12O
product: N=CCC(O)=C=O
reaction energy: 5.8 ± 0.5 kcal/mol
barrier: 29.6 ± 0.5 kcal/mol

reactant: O=C1N[C@@H]2C[C@]12O
product: C=CC(=O)C(=N)O
reaction energy: -25.1 ± 0.5 kcal/mol
barrier: 53.5 ± 2.1 kcal/mol

reactant: O=C1N[C@@H]2C[C@]12O
product: C=C(O)C=N.[C-]#[O+]
reaction energy: -16.3 ± 0.5 kcal/mol
barrier: 54.2 ± 0.5 kcal/mol

reactant: O=C1N[C@@H]2C[C@]12O
product: N=C=O.OC1=CC1
reaction energy: 25.0 ± 0.5 kcal/mol
barrier: 63.8 ± 0.5 kcal/mol

reactant: O=C1N[C@@H]2C[C@]12O
product: O=C1CCNC1=O
reaction energy: -42.9 ± 0.5 kcal/mol
barrier: 71.3 ± 0.5 kcal/mol

reactant: O=C1N[C@@H]2C[C@]12O
product: CC1NC(=O)C1=O
reaction energy: -26.3 ± 0.5 kcal/mol
barrier: 72.9 ± 0.5 kcal/mol

reactant: O=C1N[C@@H]2C[C@]12O
product: O=CNC1CC1=O
reaction energy: -1.9 ± 0.5 kcal/mol
barrier: 82.7 ± 0.5 kcal/mol

reactant: O=C1N[C@@H]2C[C@]12O
product: O[C@]12CC=N[C@H]1O2
reaction energy: -4.8 ± 0.5 kcal/mol
barrier: 83.3 ± 0.5 kcal/mol

reactant: CC1(OP)CS1.N#COC(=S)Cl
product: C[C@@]1([O+]=[PH2][C@]([S-])(Cl)OC#N)CS1
reaction energy: -3.1 ± 0.8 kcal/mol
barrier: 12.0 ± 0.9 kcal/mol

reactant: CC1(OP)CS1.N#COC(=S)Cl
product: CC1(OPOC#N)CS1.S=CCl
reaction energy: -21.7 ± 0.8 kcal/mol
barrier: 41.9 ± 0.9 kcal/mol

reactant: CC1(OP)CS1.N#COC(=S)Cl
product: CC1(OP/N=C\OC(=S)Cl)CS1
reaction energy: -34.7 ± 0.8 kcal/mol
barrier: 51.6 ± 0.9 kcal/mol

reactant: C=CC(C)=C=C(S)CC(=C)C
product: C=C(C)CC1=C(/C(C)=C\C)S1
reaction energy: 9.0 ± 0.8 kcal/mol
barrier: 32.7 ± 0.8 kcal/mol

reactant: C=CC(C)=C=C(S)CC(=C)C
product: C=C/C(C)=C\C(=S)CC(=C)C
reaction energy: -15.2 ± 0.8 kcal/mol
barrier: 43.6 ± 0.8 kcal/mol

reactant: C=CC(C)=C=C(S)CC(=C)C
product: C=C/C(C)=C1\CC(C)CC1=S
reaction energy: -33.8 ± 0.8 kcal/mol
barrier: 50.8 ± 2.1 kcal/mol

reactant: C=C/C=C(\OCC)C(C)O
product: C=C.C=CCC(=O)C(C)O
reaction energy: 7.5 ± 0.4 kcal/mol
barrier: 43.9 ± 0.4 kcal/mol

reactant: C=C/C=C(\OCC)C(C)O
product: C/C=C\[C-](/[O+]=C/C)C(C)O
reaction energy: 42.6 ± 0.4 kcal/mol
barrier: 48.3 ± 0.4 kcal/mol

reactant: C=C/C=C(\OCC)C(C)O
product: CCO[C@@]1([C@@H](C)O)C=CC1
reaction energy: 9.2 ± 0.4 kcal/mol
barrier: 49.0 ± 0.4 kcal/mol

reactant: C=C/C=C(\OCC)C(C)O
product: CCC/C=C\C(=O)C(C)O
reaction energy: -20.9 ± 0.4 kcal/mol
barrier: 54.0 ± 0.4 kcal/mol

reactant: C=C/C=C(\OCC)C(C)O
product: C=CC[C@@]1(OCC)O[C@H]1C
reaction energy: 9.9 ± 0.4 kcal/mol
barrier: 60.5 ± 0.4 kcal/mol

reactant: C=C/C=C(\OCC)C(C)O
product: C/C=C\[C@@]1(OCC)C[C@@H]1O
reaction energy: 13.4 ± 0.4 kcal/mol
barrier: 70.6 ± 0.4 kcal/mol

reactant: C=C/C=C(\OCC)C(C)O
product: C=C/C=C(/C=C)OCC.O
reaction energy: 10.4 ± 0.4 kcal/mol
barrier: 72.6 ± 0.4 kcal/mol